Easiest reactions found, calculated (gas phase, electronic energies; relative to separate molecules; machine-learned potential, ±0.04 eV)

# N#C/N=N\S.NC(=O)c1nc(=S)oo1

| product | barrier (eV) | reaction energy (eV) | kind |
|---|---|---|---|
| N=C(/N=N\S)OC(=N)c1nc(=S)oo1 | 1.10 | +0.06 | addition |
| N#C/N=N\SC(N)(O)c1nc(=S)oo1 | 1.17 | +0.05 | addition |
| NC(=O)C12N=C(/N=N\S)SC(=N1)OO2 | 1.70 | +1.26 | [4+2] cycloaddition |
| NC(=O)C1=NC2(N=C=NN(S)S2)OO1 | 1.82 | +1.22 | [4+2] cycloaddition |